Addition, calculated barrier and reaction energy (gas phase, no zero-point energy; relative to separate molecules; closed-shell steps only; ±0.04 eV)

barrier, reaction energy in eV
C=C1CC12CO2.SC#CCOCl | S=C=C(COCl)C[C@H]1C[C@]12CO2 | 0.61 | -2.26
C#CCC(N)Br.CC(O)=C=N | C=C(C[C@H](N)Br)[C@@](C)(O)C#N | 0.67 | -2.92
COCC(F)=S.FC1=C[C@H]2S[C@@H]12 | CO/C=C(/F)S[C@]1(F)C[C@H]2S[C@H]21 | 1.03 | -1.32
C=C(N)N.O=C1CC=CC1 | CC(N)(N)OC1=CC=CC1 | 1.09 | -0.36
NC(N)=C1CN1.OC/C(O)=C/Cl | N=C(N)[C@]1([C@](O)(CO)CCl)CN1 | 1.11 | -2.09
BC(N)=C(Cl)Cl.C#C/C(Cl)=C/C | C=C=C(Cl)C(C)BC(N)=C(Cl)Cl | 1.16 | -1.38
C=C(N)N.O=C1CC=CC1 | N=C(N)CC1CCC(=O)C1 | 1.21 | -1.36
ClC1CCNC1.O=CC1C=C1 | O[C@H](C1C=C1)N1CC[C@H](Cl)C1 | 1.30 | -0.49
C/C=C/SCO.O=c1[nH]occ1O | CC[C@H](SCO)[C@H]1ONC(=O)C1=O | 1.33 | -0.88
COCC=O.O/C(F)=C/S | COCCOC(O)(F)C=S | 1.38 | -0.86
CC1=CON1C#N.NO/C(F)=C/O | CC1=CON1/C=N/C(F)(C=O)ON | 1.46 | -1.36
C=C=NC(=O)Br.CCSS | CCSS/C(C)=N\C(=O)Br | 1.51 | -1.77
C/C=C/CNS.NC1=C(F)SC1 | CC[C@H](CNS)[C@]1(F)SC=C1N | 1.56 | -1.13
CN1SC1=S.O=C1C=NC1F | CN1S[C@]1(S)[C@@H]1N=C(F)C1=O | 1.56 | -1.10
C1O[SiH2]1.C=CC(C)SP | C[C@H](CC[Si@H]1CO1)SP | 1.62 | -1.40
CC1=NC1(C)F.S=C/C=C\Cl | C=C1N([C@H](Cl)CC=S)[C@]1(C)F | 1.67 | -0.29
COCC=O.O/C(F)=C/S | COCCOC(S)C(=O)F | 1.68 | -1.17
CC=C1OCO1.O=C=C=C(O)O | C=CC1(C(=O)C=C(O)O)OCO1 | 1.69 | -1.73
C/C=C/SCO.O=c1[nH]occ1O | C=C[C@H](SCO)[C@]1(O)NOC=C1O | 2.12 | 0.25
CC1=CON1C#N.NO/C(F)=C/O | CC1=CON1C(=N)O/C=C(\F)ON | 2.17 | -0.72
CC(N)CNS.FC1=CCNC1 | C[C@H](CNS)N[C@]1(F)CCNC1 | 2.24 | -1.17
C[C@H]1N=N[C@@H]1O.N#CN(Br)CF | CC1[N-][N+](C(=N)N(Br)CF)=C1O | 2.36 | 0.08